[R]CC(Br)CN ([1,3] hydrogen shift): computed barriers against R (gas phase, electronic energies; closed-shell steps only; lowest routes found; from a machine-learned potential, ±2 kJ/mol)

R = mercapto: NCC(Br)CS → [NH3+]C[C-](Br)CS

| R | barrier relative to R = H (kJ/mol) | reaction energy (kJ/mol) |
|---|---|---|
| carboxy | -16 | 246 |
| mercapto | -15 | 251 |
| fluoromethyl | -8 | 251 |
| 2-hydroxyethyl | -4 | 262 |
| H | 0 | 267 |
| propynyl | 3 | 260 |
(R = H: 282 kJ/mol)